Isomers by computed energy, kcal/mol (gas phase, no zero-point energy; best shapes found; from a machine-learned potential)

CCC1NNCC1=C=S < C=C(C=S)C(CC)N=N < CCC1[NH2+]NC=C1[C-]=S
0.0, 6.4 ± 0.7, 69.2 ± 2.1

OCC1CPCS1 < C=C(CO)SCP < CC1(SCP)CO1
0.0, 24.2 ± 0.5, 32.6 ± 0.5